Calculated reactions, lowest barriers found (gas phase, no zero-point energy; products apart; from a machine-learned potential, ±0.6 kcal/mol)

**CN/C(C)=N/C=C=N**
  C=C(/N=C\C=N)NC   barrier 36.2 kcal/mol; ΔE 0.1 kcal/mol
  CNC1(C)N=CC1=N   barrier 36.2 kcal/mol; ΔE 6.2 kcal/mol
  C/N=C(\C)NC=C=N   barrier 46.5 kcal/mol; ΔE 4.9 kcal/mol
  CN/C(C)=N/C1C=N1   barrier 61.0 kcal/mol; ΔE 13.9 kcal/mol
  CNC1CC(=N)C=N1   barrier 82.8 kcal/mol; ΔE -16.9 kcal/mol

**CC(C)(Cl)C1(C)CNCC1=N**
  C=C(C)C1(C)CNCC1=N.Cl   barrier 54.6 kcal/mol; ΔE 20.8 kcal/mol
  CC(C)(Cl)[C@]1(C)CN2C[C@@]21N   barrier 91.9 kcal/mol; ΔE 30.9 kcal/mol
  CNCC(C)(C#N)C(C)(C)Cl   barrier 98.3 kcal/mol; ΔE 2.1 kcal/mol
  C=NCC(=N)C(C)C(C)(C)Cl   barrier 110.7 kcal/mol; ΔE 14.3 kcal/mol